Ring closure (ring of 4), calculated barrier and reaction energy (gas phase, electronic energies; closed-shell steps only; ±0.5 kcal/mol)

(barrier, reaction energy; kcal/mol)
N=C=C(S)C=O → N=C1OC=C1S: 24, 15
C=C(N)C=C=CC → C/C=C1\C=C(N)C1: 36, -5
C=C(/N=N/CN)SN → NCN1CC(SN)=N1: 36, 3
C=C(CCl)C(=C=CN)CCC → CCCC1=C(CCl)C/C1=C/N: 37, -8
C=C/N=C/SC(Cl)CC → CC[C@H](Cl)S[C@H]1CC=N1: 37, 10
CC(C)=CC(O)=S → CC1(C)C=C(O)S1: 39, 16
CC/C=C/C(C)=C(\C)Cl → CC[C@H]1C=C(C)[C@]1(C)Cl: 40, 6
C=COPC(=C)C(=C)C → C=COPC1=C(C)CC1: 43, 5
C=NC1=COC1=O → O=C1OC2CN=C12: 53, 30
COC(=O)C=C(C)C → COC1=CC(C)(C)O1: 60, 38
C=C(/C=C\N)OCN → NCOC1=CC(N)C1: 61, 16
C=C(S)C(=O)OC → COC1=C(S)CO1: 63, 42